Addition, calculated reaction energy and barrier (electronic energies, gas phase; relative to separate molecules; closed-shell steps only; from a machine-learned potential, ±0.8 kcal/mol)

(reaction energy, barrier; kcal/mol)
- O/C(Cl)=C(\F)Br.S=C1CCCO1 → F/C(Br)=C(/Cl)OC1(S)CCCO1: -4, 26
- C=C1C2=NN(O)NNN12.N=C/C(Cl)=C\N → CC1(C(Cl)(C=N)C=N)C2=NN(O)NNN21: -21, 56
- CNOC=C=O.OC(CF)CF → CNOCC(=O)OC(CF)CF: -44, 35
- C#CC(N)F.C=C(F)CN → C=C(C/C(F)=C/N)C(N)F: -45, 36
- C/C=C(\C)O.CSCN=S → C=CC(C)(O)SNCSC: -32, 6
- CC(C)(N)OS.O=C1NON1Br → CC(C)(NC1(O)NON1Br)OS: -3, 31